Computed activation energies (electronic energies, gas phase; closed-shell steps only)

reactant: C=C1C[N:1]2[O:2]C1=C=[CH:3][CH:4]2Br
product: C=C(C/[N:1]=[CH:4]/Br)C(C#[CH:3])=[O:2]
bonds: broken N1–O2, C3–C4
barrier: 40 ± 3 kJ/mol


reactant: CO[C@:1](CO)([F:2])[C@H:3](C)O
product: CO/[C:1](CO)=[C:3](\C)O.[FH:2]
bonds: broken C1–F2, C3–H4; formed F2–H4
barrier: 248 ± 3 kJ/mol

reactant: CO[C@@](F)(CO)[C@H:1]([CH3:2])[OH:3]
product: COC(F)(CO)[CH:1]=[CH2:2].[OH2:3]
bonds: broken C1–O3, C2–H4; formed O3–H4
barrier: 324 ± 3 kJ/mol

reactant: C[C@H](O)[C@@:2](F)([O:1]C)[CH2:3]O
product: CC(O)/[C:2](F)=[CH:3]\O.C[OH:1]
bonds: broken O1–C2, C3–H4; formed O1–H4
barrier: 334 ± 3 kJ/mol

reactant: CO[C@@](F)(CO)[C@H:1]([CH3:2])[OH:3]
product: COC(F)(CO)[CH:1]=[O:3].[CH4:2]
bonds: broken C1–C2, O3–H4; formed C2–H4
barrier: 404 ± 9 kJ/mol

reactant: CO[C@@:1](F)(CO)[C@H:2](C)[OH:3]
product: CO[CH:1](F)CO.C[CH:2]=[O:3]
bonds: broken C1–C2, O3–H4; formed C1–H4
barrier: 426 ± 3 kJ/mol

reactant: CO[C@:1](F)([C@H](C)O)[CH2:2][OH:3]
product: CO[C@H:1](F)[C@H](C)O.[CH2:2]=[O:3]
bonds: broken C1–C2, O3–H4; formed C1–H4
barrier: 461 ± 3 kJ/mol